Calculated reaction energies (electronic energies, gas phase; products apart; ±0.02 eV)

CC[NH:1]/C(C)=C\C=[O:2] → CC/[N:1]=C(C)/C=C\[OH:2] ([1,5] hydrogen shift): broken N1–H3; formed O2–H3; ΔE = 0.23 eV

C/C(=C/C=[O:3])[NH:2][CH2:1]C → CC(/C=C\[O:3][CH2:1]C)=[NH:2] ([1,5] shift of a group): broken C1–N2; formed C1–O3; ΔE = 0.83 eV

---

ClC(=[O:1])[O:2][CH:3]1[CH2:4][O:5]1 → ClC([O:1][CH2:4][CH:3]=[O:5])=[O:2] (rearrangement): broken O2–C3, C4–O5; formed O1–C4; ΔE = -0.81 eV

O=[C:1]([Cl:2])[O:3][CH:4]1CO1 → C1O[C:4]1.O=[C:1]=[O:3].[ClH:2] (fragmentation): broken C1–Cl2, O3–C4, C4–H5; formed Cl2–H5; ΔE = 1.67 eV

O=[C:1](OC1[CH2:3][O:4]1)[Cl:2] → O=[C:1]1OC([CH2:3][Cl:2])[O:4]1 (rearrangement): broken C1–Cl2, C3–O4; formed C1–O4, Cl2–C3; ΔE = -0.98 eV